Lowest calculated barriers found (gas phase, electronic energies; products in contact; ±0.7 kcal/mol)

Reactant: COC/[O+]=C(\F)CCCO
Product: C=O.C[OH+]CCCC(=O)F
Barrier: 53.1 kcal/mol
Reaction energy: -3.0 kcal/mol

Reactant: COC/[O+]=C(\F)CCCO
Product: C/[O+]=C(\F)CCCO.C=O
Barrier: 54.9 kcal/mol
Reaction energy: 4.4 kcal/mol